[1,5] hydrogen shift, calculated barrier and reaction energy (electronic energies, gas phase; closed-shell steps only; ±0.02 eV)

(barrier, reaction energy; eV)
C=C(C)C1=C(O)CCC1 | CC(C)=C1CCCC1=O | 1.01 | -0.45
C=C1C=C=NC/C1=N/C | C=NC1=C(C)C=C=NC1 | 1.61 | 0.06
CNC=C(C=O)C=O | C/N=C\C(C=O)=C/O | 2.19 | 0.91
CN(C#CN)N1CC1 | CN(C#C[NH-])[NH+]1CC1 | 2.63 | 1.83
N=C=NCc1ccco1 | N=C=N/C=C1/C=CCO1 | 3.75 | 0.48
N=C=NCc1cccs1 | N=C=N/C=C1\C=CCS1 | 3.99 | 0.51
Oc1ncc[nH]1 | O=C1N=CCN1 | 4.51 | 0.06